Substituent effects on [R]CC(=O)SC with hydrogen fluoride, computed (electronic energies, gas phase; relative to separate molecules; lowest routes found)

R = 4-(trifluoromethyl)phenyl: CSC(=O)Cc1ccc(C(F)(F)F)cc1.F → CS.O=C(F)Cc1ccc(C(F)(F)F)cc1

barrier, kJ/mol
COCC(=O)SC.F → COCC(=O)F.CS: 153 ± 2
CSCC(=O)SC.F → CS.CSCC(=O)F: 154 ± 2
CSC(C)=O.F → CC(=O)F.CS: 157 ± 2
C=CCCC(=O)SC.F → C=CCCC(=O)F.CS: 157 ± 3
CSC(=O)CBr.F → CS.O=C(F)CBr: 158 ± 2
COCCC(=O)SC.F → COCCC(=O)F.CS: 159 ± 3
CSC(=O)Cc1ccc(C(F)(F)F)cc1.F → CS.O=C(F)Cc1ccc(C(F)(F)F)cc1: 159 ± 5
CSC(=O)CS(C)=O.F → CS.CS(=O)CC(=O)F: 160 ± 3
CSC(=O)CCN.F → CS.NCCC(=O)F: 161 ± 2
CSC(=O)CP(C)C.F → CP(C)CC(=O)F.CS: 161 ± 3
CSC(=O)CF.F → CS.O=C(F)CF: 162 ± 2
CSC(=O)CC(N)=O.F → CS.NC(=O)CC(=O)F: 166 ± 3
CSC(=O)CC#N.F → CS.N#CCC(=O)F: 169 ± 2
COC(=O)CC(=O)SC.F → COC(=O)CC(=O)F.CS: 170 ± 3
CSC(=O)CS(C)(=O)=O.F → CS.CS(=O)(=O)CC(=O)F: 178 ± 3